Lowest calculated barriers found (gas phase, electronic energies; reactants and products apart; closed-shell steps only)

reaction, barrier, reaction energy (kJ/mol)
Cl[C@H]1O[C@@H]2O[C@@H]21>>O=CC(Cl)C=O  132 ± 2  -159 ± 2
Cl[C@H]1O[C@@H]2O[C@@H]21>>O=C1COC1Cl  166 ± 2  -109 ± 2
Cl[C@H]1O[C@@H]2O[C@@H]21>>O=CO/C=C/Cl  181 ± 2  -170 ± 2
Cl[C@H]1O[C@@H]2O[C@@H]21>>O=C[C@@H]1O[C@H]1Cl  185 ± 2  -85 ± 2
CO[C@H]1C[C@H]1C#CBr>>CC(Br)=C=CCC=O  275 ± 3  -151 ± 2
CO[C@H]1C[C@H]1C#CBr>>COC1C=C=C(Br)C1  284 ± 9  +60 ± 9
CO[C@H]1C[C@H]1C#CBr>>C=C(C#CBr)COC  290 ± 2  -32 ± 2
CC(=S)CC1(C)CCS1>>C=C(C)S.C=C1CCS1  212 ± 3  +119 ± 3
CC(=S)CC1(C)CCS1>>C=C(C)CC(C)=S.C=S  224 ± 9  +126 ± 3
CC(=S)CC1(C)CCS1>>CC(=S)/C=C(\C)CCS  224 ± 9  +11 ± 3
CC(=S)CC1(C)CCS1>>C=C(CCS)CC(C)=S  226 ± 9  +18 ± 3
CC(=S)CC1(C)CCS1>>C/C(S)=C\C1(C)CCS1  244 ± 3  +22 ± 3
CC(=S)CC1(C)CCS1>>CC(=S)C1(C)CCSC1  331 ± 3  -58 ± 3
C/C=C(/C)C(=O)C(C)F>>C=C/C(C)=C(\O)C(C)F  141 ± 3  +24 ± 3
OPC1CC1>>CC/C=[PH+]/[O-]  240 ± 2  -4 ± 2
OPC1CC1>>C=CCPO  274 ± 2  -32 ± 1
OPC1CC1>>C/C=C\PO  278 ± 2  -24 ± 1
OPC1CC1>>CC/C=P/O  278 ± 8  -46 ± 1
OPC1CC1>>O=PC1CC1.[H][H]  299 ± 1  +103 ± 2
OPC1CC1>>O.P=C1CC1  301 ± 2  +161 ± 1
C=CC(Br)=C=O.CCSN[SiH3]>>C=CC(Br)(C=O)[SiH2]NSCC  78 ± 3  -149 ± 3
C=CC(Br)=C=O.CCSN[SiH3]>>C=C/C(Br)=C/O[SiH2]NSCC  78 ± 3  -236 ± 3
C=CC(Br)=C=O.CCSN[SiH3]>>CCSN[SiH2]C/C=C(/Br)C=O  84 ± 3  -164 ± 3
C=CC(Br)=C=O.CCSN[SiH3]>>CCSN[SiH2]CCC(Br)=C=O  147 ± 3  -123 ± 3
C=CC(Br)=C=O.CCSN[SiH3]>>CCSN[SiH2]C/C=C(\Br)C=O  185 ± 3  -169 ± 3
C=CC(Br)=C=O.CCSN[SiH3]>>C/C=C(/Br)C(=O)C(C)SN[SiH3]  205 ± 3  -139 ± 3
C=CC(Br)=C=O.CCSN[SiH3]>>C/C=C(/Br)C(=O)CCSN[SiH3]  221 ± 3  -136 ± 3
C#C/C(Cl)=C1\NC(C)N1C>>C=C=C(Cl)C1=NC(C)N1C  174 ± 3  -9 ± 3
C#C/C(Cl)=C1\NC(C)N1C>>C#C/C(Cl)=C([N-]C)\[NH+]=C/C  189 ± 3  +107 ± 3
C#C/C(Cl)=C1\NC(C)N1C>>C=C=C(Cl)[C@]12CN1[C@H](C)N2  379 ± 3  +62 ± 3
C=C[C@](C)(O)[Si@@H](C)O>>CC(=O)[C@@H](C)[Si@@H](C)O  157 ± 2  -94 ± 2
C=C[C@](C)(O)[Si@@H](C)O>>C=CC(C)[Si](C)(O)O  197 ± 2  -205 ± 2
C=C[C@](C)(O)[Si@@H](C)O>>C/C=C(/C)O[SiH](C)O  218 ± 3  -152 ± 2
C=C[C@](C)(O)[Si@@H](C)O>>C=CC(=C)[SiH](C)O.O  254 ± 2  +34 ± 2
C=C[C@](C)(O)[Si@@H](C)O>>C=C=C(C)[SiH](C)O.O  316 ± 2  +69 ± 2
C=C[C@](C)(O)[Si@@H](C)O>>C[Si@H]1OCC[C@]1(C)O  322 ± 2  -17 ± 2
C=C[C@](C)(O)[Si@@H](C)O>>C=C.CC(=O)[SiH](C)O  363 ± 2  +61 ± 2